Lowest calculated barriers found (gas phase, no zero-point energy; products apart; from a machine-learned potential)

CCC(P)C#CF

| product | barrier (kcal/mol) | reaction energy (kcal/mol) | kind |
|---|---|---|---|
| C=C.FC=C=CP | 51.2 ± 0.5 | 13.1 ± 0.5 | loss of ethylene |
| CCC1P/C1=C/F | 51.7 ± 2.1 | -25.4 ± 0.5 |  |

* * *

C=C=C(C)C(=C)CCCC

| product | barrier (kcal/mol) | reaction energy (kcal/mol) | kind |
|---|---|---|---|
| C#C/C(C)=C(\C)CCCC | 50.8 ± 0.4 | 0.6 ± 0.4 | [1,5] hydrogen shift |
| C=C[C@@]1(C)C(=C)CC[C@H]1C | 53.4 ± 2.0 | -22.7 ± 0.4 |  |
| C=C=C(C)C(=C)C.C=CC | 58.4 ± 0.4 | 22.4 ± 0.4 | loss of propene |
| C=C=C(C)C1(C)CCCC1 | 67.4 ± 2.0 | -12.0 ± 0.4 |  |